Computed reactions and their energies (gas phase, electronic energies; products apart, ions in contact; from a machine-learned potential, ±0.6 kcal/mol)

Reactant: C[C@]1(C=S)CC[C@H](O)O1
Product: CC(O)(C=S)CCC=O
Reaction energy: 6.0 kcal/mol

Reactant: C[C@]1(C=S)CC[C@H](O)O1
Product: C=CC(O)O/C(C)=C\S
Reaction energy: 21.5 kcal/mol

Reactant: C[C@]1(C=S)CC[C@H](O)O1
Product: C=C(C=S)CCC(O)O
Reaction energy: 8.1 kcal/mol

Reactant: C[C@]1(C=S)CC[C@H](O)O1
Product: CC1(C=S)CC=CO1.O
Reaction energy: 20.2 kcal/mol

Reactant: C[C@]1(C=S)CC[C@H](O)O1
Product: CC(=C=S)CCC(O)O
Reaction energy: 12.2 kcal/mol

Reactant: C[C@]1(C=S)CC[C@H](O)O1
Product: CC(O)(C=S)C/C=C/O
Reaction energy: 13.9 kcal/mol

Reactant: C[C@H](Br)O[C@@](N)(F)[C@H](C)N
Product: CC(N)C(=[NH2+])F.CC=O.[Br-]
Reaction energy: 15.0 kcal/mol

Reactant: C[C@H](Br)O[C@@](N)(F)[C@H](C)N
Product: C[C@H](Br)OC(=N)[C@H](C)N.F
Reaction energy: 11.7 kcal/mol

Reactant: C[C@H](Br)O[C@@](N)(F)[C@H](C)N
Product: CC(F)Br.CC(N)C(N)=O
Reaction energy: 1.2 kcal/mol

Reactant: C[C@H](Br)O[C@@](N)(F)[C@H](C)N
Product: C=C[C@](N)(F)O[C@H](C)Br.N
Reaction energy: 21.6 kcal/mol

Reactant: C[C@H](Br)O[C@@](N)(F)[C@H](C)N
Product: C=CBr.C[C@H](N)[C@@](N)(O)F
Reaction energy: 19.3 kcal/mol